Easiest reactions found, calculated (electronic energies, gas phase; relative to the pair in contact; products in contact; from a machine-learned potential, ±0.7 kcal/mol)

From COP(=O)(OC)OC.[Cl-]

| product | barrier (kcal/mol) | reaction energy (kcal/mol) | kind |
|---|---|---|---|
| CCl.COP(=O)([O-])OC | 18.9 | 0.0 | substitution at carbon |
| COP(=O)(CO)OC.[Cl-] | 98.3 | 10.0 |  |

From COP(=O)(OC)OCS.[Cl-]

| product | barrier (kcal/mol) | reaction energy (kcal/mol) | kind |
|---|---|---|---|
| CCl.COP(=O)([O-])OCS | 21.2 | 0.9 | substitution at carbon |
| COP(=O)(OC)OCCl.[SH-] | 33.1 | 22.0 | substitution at carbon |
| C=O.COP(=O)(Cl)OC.[SH-] | 43.5 | 35.5 | loss of formaldehyde |

From COP(=O)(OC)OC.[CH2-]C#N

| product | barrier (kcal/mol) | reaction energy (kcal/mol) | kind |
|---|---|---|---|
| CCC#N.COP(=O)([O-])OC | 11.5 | -56.4 | substitution at carbon |
| COP([O-])(CC#N)(OC)OC | 15.1 | 4.6 | addition |
| CC#N.[CH2-]OP(=O)(OC)OC | 27.9 | 22.2 | hydrogen transfer between molecules |

From COP(=O)(OC)OCS(C)=O.O=P([O-])(O)O

| product | barrier (kcal/mol) | reaction energy (kcal/mol) | kind |
|---|---|---|---|
| COP(=O)(OC)OCOP(=O)([O-])O.CSO | 50.0 | -3.9 |  |

From COP(=O)(OC)OC.[F-]

| product | barrier (kcal/mol) | reaction energy (kcal/mol) | kind |
|---|---|---|---|
| COP([O-])(F)(OC)OC | 9.5 | -1.4 | addition |
| CF.COP(=O)([O-])OC | 14.0 | -20.2 | substitution at carbon |
| C=O.COP([O-])OC.F | 76.6 | 25.1 | loss of hydrogen fluoride |

From COP(=O)(OC)OCCN.C[S-]

| product | barrier (kcal/mol) | reaction energy (kcal/mol) | kind |
|---|---|---|---|
| COP(=O)([O-])OCCN.CSC | 7.5 | -38.1 | substitution at carbon |
| COP([O-])OCCN.COSC | 71.7 | 37.9 | substitution at oxygen |

From COCOP(=O)(OC)OC.C[O-]

| product | barrier (kcal/mol) | reaction energy (kcal/mol) | kind |
|---|---|---|---|
| COCOC.COP(=O)([O-])OC | 5.0 | -48.9 | substitution at carbon |
| COC.COCOP(=O)([O-])OC | 33.9 | -50.1 | substitution at carbon |

From COP(=O)(OC)OC.C[O-]

| product | barrier (kcal/mol) | reaction energy (kcal/mol) | kind |
|---|---|---|---|
| COP([O-])(OC)(OC)OC | 5.5 | -5.1 | addition |
| COC.COP(=O)([O-])OC | 10.8 | -41.3 | substitution at carbon |